Addition, calculated reaction energy and barrier (gas phase, electronic energies; relative to separate molecules; closed-shell steps only; from a machine-learned potential)

reaction energy, barrier in kcal/mol
O=CO.ONCC1CC1>>ONC(C(O)O)C1CC1  -2.4 ± 0.6  83.1 ± 0.6
BC1=C(S)NC1.C=C=C1CC1S>>B[C@]1(C(=C)[C@@H]2C[C@H]2S)CNC1=S  -60.6 ± 0.8  16.3 ± 0.9
N=CC=C=CO.NCC(=O)NO>>N=C=C/C(=C\O)C(O)(CN)NO  -13.2 ± 0.8  46.9 ± 2.2
C1=CCC=C1.COOCC=O>>O=CCOOCC1C=CCC1  -20.7 ± 0.4  57.7 ± 0.5
CC1(Cl)C=NC1.OC#COC=S>>C[C@]1(Cl)CN[C@@H]1C(=C=O)OC=S  -60.9 ± 0.8  1.5 ± 0.8
COOCc1ccc([N+](=O)[O-])cc1.S>>COOCc1ccc([N+]([O-])(O)S)cc1  26.5 ± 1.0  41.7 ± 2.2
C=C=CN.C=CC(N)C=O>>C=C(C=N)[C@H](C)[C@@H](N)C=O  -47.4 ± 0.7  32.2 ± 0.7
C=C=C(P)C=C.ClN=C1CC1>>C=C(/C(P)=C\C)C1C/C1=N\Cl  -37.1 ± 0.8  51.1 ± 0.8
CC1C=C(Cl)N1.SC1=CCC=N1>>C[C@H]1N=C(Cl)[C@@H]1N1CCC=C1S  -22.3 ± 0.8  37.5 ± 0.9
COOC[N+](=O)[O-].P>>COOCN(O)OP  -9.7 ± 0.6  43.2 ± 0.6
O=C1[BH2-][OH+]C1.OC=S>>OC(S)OC1=C[OH+][BH2-]1  8.6 ± 0.6  32.6 ± 0.6
C=C=C(P)C=C.ClN=C1CC1>>C=C(/C(P)=C\C)C1C/C1=N/Cl  -36.7 ± 0.8  52.0 ± 0.8